Loss of methane: 10 computed examples (electronic energies, gas phase; reactants and products apart; closed-shell steps only)

reaction energy, barrier in kcal/mol
- C=C1O[C@@H](C)C(C)(O)[C@H](C)O1 → C.C=C1O[C@@H](C)C(=O)[C@H](C)O1: +11.4 ± 0.4, 88.5 ± 0.5
- C[C@@]1(O)CCC[C@H](C#N)C1=O → C.N#CC1CCCC(=O)C1=O: +20.1 ± 0.8, 97.9 ± 0.8
- CC(=N)CCO → C.N#CCCO: +6.9 ± 0.4, 100.7 ± 0.4
- CC(=N)[SiH3] → C.N#C[SiH3]: -6.1 ± 0.3, 96.3 ± 0.3
- CC(=N)O.c1ccncc1 → C.N=C=O.c1ccncc1: +2.9 ± 0.7, 59.5 ± 0.7
- CP(C)C(=N)CC(C)(C)C → C.CP1N=C1CC(C)(C)C: +22.6 ± 0.7, 87.8 ± 2.1
- CC(Cl)N(C)/C=C\O → C.CC(Cl)/N=C/C=O: +5.3 ± 0.6, 68.6 ± 2.1
- CC(=O)CC(=N)COC(F)(F)F → C.O=C1CC(COC(F)(F)F)=N1: +26.2 ± 0.8, 98.3 ± 0.8
- CCC1=CCC(=O)C1C → C.CCC1=CC(=O)C=C1: +23.0 ± 0.4, 78.6 ± 2.0
- COC(=N)CNC(C)=O → C.COC(=N)CN=C=O: +16.4 ± 0.6, 86.0 ± 0.6